Loss of hydrogen, calculated reaction energy (gas phase, no zero-point energy; products apart; closed-shell steps only; from a machine-learned potential)

(reaction energy; kcal/mol)
C/C(O)=C(\F)CN | CC(=O)/C(F)=C\N.[H][H] | 16.9 ± 0.5
NC(=O)C1(O[SiH3])CO1 | O=C1N[SiH2]OC12CO2.[H][H] | -0.2 ± 0.6
C[C@@H](F)[C@@H](C)O[SiH3] | C[C@H]1O[SiH2]C[C@H]1F.[H][H] | 13.1 ± 0.5
CC(CF)=C1NCCN1 | C/C(=C\F)C1=NCCN1.[H][H] | 23.6 ± 0.6
ClC1CC=NC1 | ClC1C=CN=C1.[H][H] | 37.8 ± 0.4
CC(C)CCC(O)C=S | CC(C)CCC1OC1=S.[H][H] | 42.2 ± 0.6
CCC(O)([SiH3])C=S | CCC1(C=S)O[SiH2]1.[H][H] | 22.6 ± 0.5
N=C=CCCO | N#C/C=C/CO.[H][H] | 9.3 ± 0.4
O=C(Cl)[BH2-][OH+]CO | O=C(Cl)[BH2-]OC=[OH+].[H][H] | 13.5 ± 0.5
C1=NCP1 | C1=NC=P1.[H][H] | 57.3 ± 0.3
OCC1=NCCC1 | O=CC1=NCCC1.[H][H] | 26.9 ± 0.5
[BH3-][SH+]CCN | [BH3-][S+]1CC1N.[H][H] | 27.7 ± 0.4